[1,3] shift of a group, calculated barrier and reaction energy (electronic energies, gas phase; closed-shell steps only)

(barrier, reaction energy; kJ/mol)
- C=C=NOC=S → C=C=NSC=O: 55 ± 9, -157 ± 2
- N#COC(=O)CC(=O)O → O=C=NC(=O)CC(=O)O: 151 ± 3, -101 ± 3
- C=C(Cl)C(N)(F)C(=O)SCS → N/C(C(=O)SCS)=C(\Cl)CF: 202 ± 3, -1 ± 3
- C=C1N[SiH2]CC(C)=C1C → CC1=C(C)C(=N)C[SiH2]C1: 248 ± 3, 42 ± 3